Easiest reactions found, calculated (electronic energies, gas phase; products apart; closed-shell steps only; from a machine-learned potential)

Reactions of CO[SiH2]F
- C=O.F[SiH3]: ΔE 2.31 ± 0.01 eV, activation energy 3.26 ± 0.01 eV
- F[SiH]1CO1.[H][H]: ΔE 2.19 ± 0.01 eV, activation energy 3.75 ± 0.01 eV
- C.O=[SiH]F: ΔE 0.86 ± 0.01 eV, activation energy 3.76 ± 0.01 eV
- C1O[SiH2]1.F: ΔE 3.51 ± 0.01 eV, activation energy 3.93 ± 0.01 eV
- C[F+][SiH2][O-]: ΔE 3.02 ± 0.01 eV, activation energy 3.94 ± 0.01 eV

Reactions of [SiH3]CO[SiH2]c1cccs1
- C[SiH2]O[SiH2]c1cccs1: ΔE -2.36 ± 0.03 eV, activation energy 2.55 ± 0.03 eV
- C1=C[C@@H]2[SiH2]OC[SiH2][C@@H]1S2: ΔE 1.65 ± 0.03 eV, activation energy 2.58 ± 0.03 eV
- C1=CSC2(C1)[SiH2]CO[SiH2]2: ΔE 0.13 ± 0.03 eV, activation energy 3.76 ± 0.03 eV
- [SiH3]CO[SiH]1C=CC=CS1: ΔE -0.37 ± 0.03 eV, activation energy 3.99 ± 0.03 eV

Reactions of COC(=O)[SiH2]OCOc1ccccc1
- COC(=O)[Si@@H]1OCOC2=C[C@H]1C=CC2: ΔE 1.45 ± 0.05 eV, activation energy 2.86 ± 0.04 eV
- COC(=O)[SiH2]OC=O.c1ccccc1: ΔE -0.23 ± 0.04 eV, activation energy 4.18 ± 0.04 eV

Reactions of OCO[SiH2]Cc1ccccc1
- C=O.O[SiH2]Cc1ccccc1: ΔE 0.62 ± 0.03 eV, activation energy 2.13 ± 0.03 eV
- O=CO.[SiH3]Cc1ccccc1: ΔE 1.26 ± 0.03 eV, activation energy 2.93 ± 0.03 eV